Calculated relative energies of isomers, kJ/mol (electronic energies, gas phase; best shapes found; machine-learned potential, ±3 kJ/mol)

CC1(N2NCN=CC2=O)CC1 < CC1(N2NC=NC=C2O)CC1 < CC1([N+]2=NCNC=C2[O-])CC1 < CC1([NH+]2NC=NC=C2[O-])CC1 < CC1(N2NC[NH+]=C=C2[O-])CC1
0, 69, 120, 135, 161

CC(N)COC(=S)N(C)S < CC(N)CO/C(S)=[N+](\C)[S-] < CC([NH3+])[CH-]OC(=S)N(C)S
0, 75, 254